Lowest calculated barriers found (gas phase, no zero-point energy; reactants and products apart; closed-shell steps only; machine-learned potential)

reaction, barrier, reaction energy (kJ/mol)
CC1=NC#S#C1.COCC1OP1>>COC[C@H]1OP1[C@@]12S[C@@H]1N=C2C  86 ± 9  -290 ± 9
CC#C[C@H]1C=CCC[C@@H]1CF>>CC1=C2[C@@H]3[C@@H](CF)CC[C@H]1[C@H]23  276 ± 3  +195 ± 3
CCONC(N)SC(Cl)=C=S>>CCO/N=C/N.S=CC(=S)Cl  98 ± 3  +6 ± 3
CCONC(N)SC(Cl)=C=S>>CCONC=N.S=CC(=S)Cl  123 ± 3  +36 ± 3
CCONC(N)SC(Cl)=C=S>>CCONC=N.S=C=C(S)Cl  250 ± 3  +73 ± 3
CCONC(N)SC(Cl)=C=S>>CCO.N=C(N)SC(Cl)=C=S  273 ± 3  -124 ± 3